Calculated reactions (gas phase, electronic energies; machine-learned potential, ±0.7 kcal/mol)

{"reactant": "CC#C/C=C/N(C)CCC", "reactions_kcal_mol": [{"product": "CC#CC/C=[N+](/C)[CH-]CC", "barrier": 54, "type": "[1,4] hydrogen shift"}]}